[R]NC(C)C(=O)O (loss of carbon dioxide): calculated barriers against R (gas phase, no zero-point energy; products apart; closed-shell steps only; lowest routes found; ±0.6 kcal/mol)

R = cyclobutyl: CC(NC1CCC1)C(=O)O → CCNC1CCC1.O=C=O

R,barrier / kcal/mol,reaction energy / kcal/mol
cyclobutyl,74.9,-3.6
H,77.0,-2.7
chloro,77.2,-4.1
vinyl,77.5,-3.9
2-thienyl,77.5,-4.3